Calculated reactions (gas phase, no zero-point energy; relative to separate molecules; closed-shell steps only)

Reactions of C=C(C)CSC(C)=O

| product | barrier (eV) |
|---|---|
| C=C(C)COC(C)=S | 2.01 ± 0.02 |
| C=C1CSC(C)(O)C1 | 2.19 ± 0.02 |
| C=C1OC(C)(C)CS1 | 2.35 ± 0.03 |
| C=C1OCC(C)CS1 | 3.06 ± 0.02 |
| C=C(C)CSC(=C)O | 3.15 ± 0.02 |
| C=C(CS)CC(C)=O | 3.60 ± 0.02 |

Reactions of C#N.Clc1ccc(-c2ccc[nH]2)cc1

| product | barrier (eV) |
|---|---|
| Cl[C@]12C=C[C@](c3ccc[nH]3)(C=C1)N=C2 | 1.94 ± 0.04 |
| ClC1=C[C@@H]2N=C[C@@H]3C=CNC3=C2C=C1 | 1.95 ± 0.04 |
| Cl[C@]12C=C[C@](c3ccc[nH]3)(C=C1)C=N2 | 2.06 ± 0.04 |
| N=Cn1cccc1-c1ccc(Cl)cc1 | 2.93 ± 0.04 |

Reactions of C=C(F)C(=S)N(C)O

| product | barrier (eV) |
|---|---|
| C/[N+]([O-])=C1\SC1(C)F | 2.11 ± 0.02 |
| C=NC(=S)C(=C)F.O | 3.05 ± 0.03 |
| C/N=C1\SCC1(O)F | 3.15 ± 0.09 |
| C=NO.CC(F)=C=S | 3.43 ± 0.02 |

Reactions of CS(=O)(=O)c1ccc[nH]1.O=CO

| product | barrier (eV) |
|---|---|
| C=S(=O)(OC(O)O)c1ccc[nH]1 | 2.42 ± 0.04 |

Reactions of CC(C)c1ccc[nH]1.O=[O+][O-]

| product | barrier (eV) |
|---|---|
| CC(C)C1=NC(OOO)C=C1 | 0.08 ± 0.09 |
| CC(C)C1=C[C@@H]2OOO[C@@H]2N1 | 0.12 ± 0.04 |
| CC(C)C1=CC(OO[O-])C=[NH+]1 | 0.65 ± 0.09 |

Reactions of COc1ccc(-c2ccc[nH]2)cc1.Cl

| product | barrier (eV) |
|---|---|
| COc1ccc(C2(Cl)CC=CN2)cc1 | 0.91 ± 0.04 |
| COc1ccc([C@@H]2NC=C[C@H]2Cl)cc1 | 1.36 ± 0.04 |
| COC1=CC=C(c2ccc[nH]2)C(Cl)C1 | 1.84 ± 0.04 |
| COC1=CC/C(=C2/NC=CC2Cl)C=C1 | 1.93 ± 0.05 |